Lowest calculated barriers found (gas phase, no zero-point energy; reactants and products apart; closed-shell steps only; ±0.9 kcal/mol)

reaction, barrier, reaction energy (kcal/mol)
BC.C#CCCC(=O)OC(C)=O>>CB/C=C/CCC(=O)OC(C)=O,-3,-50
C=P(C)(C)C.CC(=O)OC(=O)CC(F)F>>CC(=O)OP(C)(C)(C)CC(=O)CC(F)F,2,-30
C=P(C)(C)C.CC(=O)OC(=O)CF>>CC(=O)O/C(=C\F)OP(C)(C)(C)C,17,-10
CC(=O)OC(=O)CS(C)(=O)=O.O=[N+]([O-])O>>COS(=O)(=O)CC(=O)OC(C)=O.O=NO,96,-20
CC(=O)OC(=O)CCCl.O=[N+]([O-])O>>CC(=O)O[N+](=O)[O-].O=C(O)CCCl,13,-4
CC(=O)OC(=O)CCCl.O=[N+]([O-])O>>CC1(OC(=O)CCCl)OON(O)O1,59,56
C=[N+](C)[O-].CC(=O)OC(=O)CCN>>CC(=O)OC(=O)CCN.[CH]N(C)O,27,29